Computed reactions and their energies (gas phase, no zero-point energy; reactants and products apart; machine-learned potential, ±0.8 kcal/mol)

C#CC(=O)OC.C/C=C(/Cl)SC
1. C=CC(Cl)(/C=C/C(=O)OC)SC; ΔE -40.2 kcal/mol


C=C(OC(C)(C)Cl)C(=N)CC
1. C=C(C)OC(=C)C(=N)CC.Cl; ΔE 21.4 kcal/mol
2. C=C(C)Cl.CCC(=N)C(C)=O; ΔE 7.3 kcal/mol
3. CCC1=NC1(C)OC(C)(C)Cl; ΔE 15.8 kcal/mol
4. C=C(C)Cl.C=C(O)C(=N)CC; ΔE 12.9 kcal/mol
5. C=C(C#N)OC(C)(C)Cl.CC; ΔE 12.3 kcal/mol